Calculated reaction path (electronic energies, gas phase; machine-learned potential, ±0.7 kcal/mol)

O=C1C[B-]1(S)[N+]1=CSCS1 → O=C1CB(S)N2SCSC12 ([1,3] shift of a group)

Start (Å)
C 0.88 0.83 0.78
N -0.16 0.35 0.19
S -1.63 0.38 1.11
C -0.76 0.42 2.69
S 0.79 1.31 2.42
H 1.80 0.94 0.20
H -1.37 0.97 3.40
H -0.55 -0.58 3.06
O 2.39 -0.11 -1.79
C 1.21 -0.41 -1.84
C 0.41 -1.64 -1.66
B -0.22 -0.14 -1.29
S -1.82 0.30 -2.12
H -0.13 -2.03 -2.51
H 0.80 -2.39 -0.97
H -1.58 1.61 -2.29

Saddle point (Å), 17.1 kcal/mol above the start
C 0.81 0.90 0.54
N -0.39 0.54 0.05
S -1.76 0.78 1.13
C -0.74 0.27 2.52
S 0.92 0.96 2.27
H 1.52 1.47 -0.03
H -1.16 0.70 3.43
H -0.68 -0.81 2.60
O 2.37 -0.14 -2.10
C 1.41 -0.49 -1.50
C 0.51 -1.57 -1.23
B -0.35 -0.15 -1.23
S -1.57 0.16 -2.55
H 0.36 -2.30 -2.01
H 0.54 -1.95 -0.21
H -1.76 1.46 -2.31

Product (Å), -64.2 kcal/mol from the start
C 0.96 0.83 0.08
N -0.41 0.68 -0.36
S -1.48 1.43 0.71
C -0.79 0.57 2.15
S 1.00 0.37 1.87
H 1.33 1.84 -0.03
H -0.96 1.18 3.03
H -1.25 -0.41 2.27
O 2.95 -0.15 -0.85
C 1.75 -0.17 -0.76
C 0.79 -1.12 -1.45
B -0.62 -0.49 -1.15
S -2.21 -1.16 -1.63
H 1.07 -1.24 -2.50
H 0.88 -2.11 -1.00
H -2.94 -0.24 -0.98

Changing bonds at start, saddle and product (Å; atoms numbered as listed): C10–B12 1.55, 1.81, 2.42; C1–C10 2.91, 2.54, 1.53